Computed reactions, easiest found (gas phase, electronic energies; products apart; machine-learned potential, ±3 kJ/mol)

# C=NP1CC[C@H](C)[C@]1(C)C=N

| product | reaction energy (kJ/mol) | barrier (kJ/mol) |
|---|---|---|
| C/C1=C/NC/N=P/CCC1C | 67 | 97 |
| C=C(C=N)C(C)CC/P=N/C | 87 | 213 |
| C=NP(C/C=C/C)/C(C)=C\N | 59 | 271 |
| C#N.C=NP1CC[C@H](C)[C@H]1C | 34 | 416 |